Isomers, calculated energies in eV (gas phase, no zero-point energy; best shapes found; from a machine-learned potential)

C#CC(COC)OC(C)=O < COCC=C=COC(C)=O < COCC1=C=CC(C)(O)O1
0.00, 0.01 ± 0.02, 1.79 ± 0.02

---

C[C@@H]1OC(=O)[C@@H](C)O1 < CC(=O)OC(C)C=O < CC(=O)O/C(C)=C/O < CC1=COC(C)(O)O1 < C=C1O[C@@H](C)[C@@H](O)O1 < C=C(O)OC(C)C=O
0.00, 0.19 ± 0.01, 0.64 ± 0.01, 0.70 ± 0.01, 0.95 ± 0.01, 1.39 ± 0.01

---

CC(F)OC=O < O=COCCF < FC1OCCO1
0.00, 0.38 ± 0.02, 0.51 ± 0.02

---

C=C(CC)C(C)OC(C)=O < C=C[C@@H](C)[C@@H](C)OC(C)=O < CC(=O)OC(C)C1CCC1
0.00, 0.04 ± 0.02, 0.17 ± 0.02

---

CC(=O)OC(C)B(O)O < CC(=O)OB(O)C(C)O < C[C@@H]1O[C@@](C)(O)OB1O < C=C(O)OC(C)B(O)O
0.00, 0.36 ± 0.03, 0.51 ± 0.03, 1.29 ± 0.03

---

C=C=C(C=N)CCC < C#C/C(CCC)=N\C < C#CC1(CCC)CN1 < C=C1N2CC12CCC < C#C[C-](CCC)[NH+]=C < C=C1[C@@H]2N[C@]12CCC
0.00, 0.20 ± 0.02, 0.73 ± 0.02, 1.04 ± 0.02, 1.35 ± 0.03, 1.47 ± 0.02

---

CC[C@@]1(C)SNC[C@H]1N < CCC(C)SNCC=N < C=C(CC)C(N)CNS < CC[C-](C)[SH+]NCC=N
0.00, 0.63 ± 0.03, 0.88 ± 0.03, 2.75 ± 0.03

---

C=C=CC=[OH+] < C#CC(C)=[OH+] < C=C1CC=[O+]1 < C#CCC=[OH+] < C1=C2CC2[OH+]1
0.00, 0.27 ± 0.01, 0.59 ± 0.01, 0.61 ± 0.01, 4.10 ± 0.01

---

CC#CC(C)OC(C)=O < CC=C=C(C)OC(C)=O < C=C(O)OC(C)C#CC < CC1=C=C(C)C(C)(O)O1
0.00, 0.14 ± 0.02, 1.12 ± 0.02, 1.67 ± 0.02

---

C/N=C(\C=O)C(C)N < CN[C@@]1(C=O)N[C@@H]1C < C=CN/C(=C\O)NC < C/C=[NH+]/C(=C/[O-])NC < CN[C]NC(C)C=O
0.00, 0.35 ± 0.02, 0.44 ± 0.02, 0.69 ± 0.02, 0.72 ± 0.02